CP(C)C1=CC(=O)OC1=O with 6 partners: lowest calculated barriers found (electronic energies, gas phase; reactants and products apart; ±0.8 kcal/mol)

- hydrazine → CP(C)/C(=C/C(=O)O)C(=O)NN (barrier 17.7 kcal/mol, reaction energy -11.6 kcal/mol)
- methylamine → CNC(=O)/C=C(\C(=O)O)P(C)C (barrier 20.2 kcal/mol, reaction energy -15.0 kcal/mol)
- phosphaethene → C=P[C@H]1C(=O)OC(=O)[C@@H]1P(C)C (barrier 24.1 kcal/mol, reaction energy -25.9 kcal/mol)
- boron trifluoride → CP(C)C1=CC(=O)OC1(F)OB(F)F (barrier 26.0 kcal/mol, reaction energy 6.5 kcal/mol)
- nitrone → C=NC.CP(C)(=O)C1=CC(=O)OC1=O (barrier 34.2 kcal/mol, reaction energy -63.0 kcal/mol)
- methanethiol → CSC(=O)/C=C(\C(=O)O)P(C)C (barrier 37.6 kcal/mol, reaction energy -7.6 kcal/mol)